Addition: 6 computed examples (electronic energies, gas phase; relative to separate molecules; closed-shell steps only; machine-learned potential, ±3 kJ/mol)

(reaction energy; kJ/mol)
- NC1=CC=NC1.[SiH3]C1NN1 → NC1C=CN([SiH2]C2NN2)C1: -130
- ClC1=NCO[C]1.FC(F)Br → FC(F)(Br)C1OCN=C1Cl: -257
- CB/C(C)=C/P.FCCCF → CB[C@](C)(CP)[C@@H](F)CCF: -74
- CSC(N)P.O=CN1CCC1 → CS[C@H](N)P[C@H](O)N1CCC1: -3
- C1=CCN=CC1.CN1NC1=O → CN1N[C@H]1O[C@H]1C=CN=CC1: -25
- C#CC1=CN1.OCC(S)CO → C#CC1(C(S)(CO)CO)CN1: -275